Calculated reactions, lowest barriers found (electronic energies, gas phase; reactants and products apart; closed-shell steps only)

{"reactant": "C=[N+]=[N-].CS(=O)(=O)Cl", "reactions_kcal_mol": [{"product": "CS1(=O)(Cl)N=NCO1", "reaction_energy": 24.5, "barrier": 48.4, "error": 0.6, "type": "[3+2] cycloaddition"}, {"product": "C=O.CS(=O)Cl.N#N", "reaction_energy": -41.3, "barrier": 49.9, "error": 2.1, "type": "loss of formaldehyde"}]}

---

{"reactant": "C=CC(=C)C.O=S(=O)(Cl)CCO", "reactions_kcal_mol": [{"product": "C=CC(C)(C)OS(=O)(Cl)=CCO", "reaction_energy": 34.4, "barrier": 51.3, "error": 0.8, "type": "addition"}]}

---

{"reactant": "O=CO.O=S(=O)(Cl)CS", "reactions_kcal_mol": [{"product": "O.O=CSCS(=O)(=O)Cl", "reaction_energy": 4.4, "barrier": 34.8, "error": 0.6}, {"product": "O=S(Cl)(=CS)OC(O)O", "reaction_energy": 43.6, "barrier": 45.8, "error": 0.6, "type": "addition"}, {"product": "O=COS(=O)(O)(Cl)CS", "reaction_energy": 45.4, "barrier": 51.0, "error": 0.7, "type": "addition"}]}

---

{"reactant": "COC(=O)CN(C)C(=O)CCCO", "reactions_kcal_mol": [{"product": "C=O.CN(CC=O)C(=O)CCCO", "reaction_energy": 35.9, "barrier": 123.5, "error": 1.0, "type": "loss of formaldehyde"}]}